Lowest calculated barriers found (gas phase, no zero-point energy; relative to separate molecules; from a machine-learned potential)

reaction, barrier, reaction energy (kcal/mol)
C=CC(Cl)SC.O=C(F)PCF>>CSC(Cl)CCO/C(F)=P/CF  35.5 ± 0.8  +1.8 ± 0.8
C=CC(Cl)SC.O=C(F)PCF>>CS/C(Cl)=C/CC(O)(F)PCF  37.8 ± 0.9  -10.7 ± 0.8
C=CC(Cl)SC.O=C(F)PCF>>CSC(Cl)CCP(CF)C(=O)F  47.8 ± 2.2  -30.1 ± 0.8